[R]CN=C with hydrogen cyanide (addition): computed barriers against R (gas phase, electronic energies; relative to separate molecules; lowest routes found; ±0.6 kcal/mol)

R = dimethylphosphino: C#N.C=NCP(C)C → C=NC/N=C/P(C)C

| R | barrier relative to R = H (kcal/mol) | reaction energy (kcal/mol) |
|---|---|---|
| phenyl | -6 | -10 |
| allyl | -2 | -5 |
| fluoromethyl | -1 | -3 |
| tert-butyl | -3 | -6 |
| 4-methoxyphenyl | -4 | -11 |
| ethyl | -3 | -6 |
| dimethylphosphino | -2 | -4 |
| H | 0 | -2 |
| methylthio | -4 | -11 |
(R = H: 41 kcal/mol)